Calculated reactions, lowest barriers found (gas phase, electronic energies; products apart; closed-shell steps only; from a machine-learned potential)

C=CC(C)(N)N(CC)OC
1. C=CC(C)=N.CCNOC; ΔE 58 ± 3 kJ/mol   Ea = 242 ± 3 kJ/mol
2. C=CC(C)(N)NCC.C=O; ΔE -79 ± 3 kJ/mol   Ea = 243 ± 9 kJ/mol
3. C=CC(C)(N)N(C)COC; ΔE -100 ± 3 kJ/mol   Ea = 360 ± 3 kJ/mol
4. CC/C=C(/C)N.CCN=O; ΔE 36 ± 3 kJ/mol   Ea = 391 ± 9 kJ/mol